Computed reactions, easiest found (gas phase, no zero-point energy; relative to separate molecules; products apart, ions in contact; closed-shell steps only)

# C#CCCN=[N+]=[N-].C=C/C=C\OC
→ C#CCCN1N=N[C@H](OC)[C@@H]1C=C: reaction energy -24.2 ± 0.9 kcal/mol, Ea = 23.1 ± 0.9 kcal/mol  ([3+2] cycloaddition)


# CC(=O)CN=[N+]=[N-].O=COO
→ CC(=O)C/N=[N+](/N=C\[O-])OO: reaction energy 42.8 ± 0.8 kcal/mol, Ea = 64.5 ± 0.8 kcal/mol


# C=CC(=C)C.[N-]=[N+]=NCB(O)O
→ C=CC1(C)CN=NN1CB(O)O: reaction energy -25.8 ± 0.8 kcal/mol, Ea = 25.2 ± 0.8 kcal/mol  ([3+2] cycloaddition)
→ C=C(C)CCOB(O)CN=[N+]=[N-]: reaction energy -6.6 ± 0.8 kcal/mol, Ea = 61.5 ± 0.9 kcal/mol  (addition)


# COC1C2=C1C2.SC1CC=CC1
→ CO[C@H]1[C@H]2C[C@@]12[C@@H]1C=C[C@@H](S)C1: reaction energy -73.4 ± 0.8 kcal/mol, Ea = 6.5 ± 0.9 kcal/mol  (addition)


# N#C[C@H]1C[C@H]1N.O=C(O)CS
→ N=C(OC(=O)CS)[C@H]1C[C@H]1N: reaction energy -1.4 ± 0.8 kcal/mol, Ea = 19.0 ± 0.8 kcal/mol  (addition)
→ N=C(SCC(=O)O)[C@H]1C[C@H]1N: reaction energy -10.5 ± 0.8 kcal/mol, Ea = 40.8 ± 0.8 kcal/mol  (addition)
→ N=C(O/C(O)=C/S)[C@H]1C[C@H]1N: reaction energy 14.7 ± 0.8 kcal/mol, Ea = 42.2 ± 0.8 kcal/mol  (addition)
→ N[C@@H]1C[C@@H]1/C=N/SCC(=O)O: reaction energy 2.5 ± 0.8 kcal/mol, Ea = 70.8 ± 0.9 kcal/mol  (addition)


# O=[O+][O-].SCc1ccncc1
→ O=[S+]Cc1ccncc1.[O-]O: reaction energy -48.7 ± 2.1 kcal/mol, Ea = 9.3 ± 0.8 kcal/mol
→ SC[C@]12C=CN=C[C@H]1OOO2: reaction energy -23.6 ± 0.8 kcal/mol, Ea = 13.4 ± 0.8 kcal/mol  ([3+2] cycloaddition)


# CN(C)CS.Cl
→ C[NH+](C)CS.[Cl-]: reaction energy -13.2 ± 0.4 kcal/mol, Ea = 19.9 ± 0.4 kcal/mol
→ CN(C)CSCl.[H][H]: reaction energy 23.5 ± 0.4 kcal/mol, Ea = 93.1 ± 0.5 kcal/mol


# CS(=O)(=O)CS
→ CS(=O)(O)=CS: reaction energy 42.6 ± 0.4 kcal/mol, Ea = 60.8 ± 0.4 kcal/mol  ([1,3] hydrogen shift)
→ C=S(=O)(O)CS: reaction energy 46.7 ± 0.4 kcal/mol, Ea = 63.7 ± 0.4 kcal/mol  ([1,3] hydrogen shift)
→ C.C=S.O=S=O: reaction energy 23.2 ± 0.4 kcal/mol, Ea = 66.4 ± 0.5 kcal/mol
→ CSCS(=O)O: reaction energy 6.0 ± 0.4 kcal/mol, Ea = 70.8 ± 0.5 kcal/mol
→ C=O.CS(=O)S: reaction energy 29.0 ± 0.4 kcal/mol, Ea = 91.9 ± 0.4 kcal/mol  (loss of formaldehyde)
→ CCS(=O)(=O)S: reaction energy -2.3 ± 0.4 kcal/mol, Ea = 96.8 ± 0.5 kcal/mol


# CN(C)C.COCCS
→ CNC.COCCSC: reaction energy -1.8 ± 0.6 kcal/mol, Ea = 64.7 ± 0.6 kcal/mol
→ COCC[N+](C)(C)C.[SH-]: reaction energy 20.9 ± 0.6 kcal/mol, Ea = 67.0 ± 0.6 kcal/mol  (substitution at carbon)


# C=[N+](C)[O-].SCCCl
→ C=NC.OSCCCl: reaction energy -21.1 ± 0.6 kcal/mol, Ea = 43.9 ± 0.6 kcal/mol
→ C=NC.O=[SH]CCCl: reaction energy -7.7 ± 0.6 kcal/mol, Ea = 48.6 ± 0.6 kcal/mol  (substitution at oxygen)
→ CN(CS)OCCCl: reaction energy -13.0 ± 0.6 kcal/mol, Ea = 62.7 ± 0.6 kcal/mol


# C=C/C=C/OC.CCCS
→ C/C=C\[C@H](OC)[C@@H](S)CC: reaction energy -18.8 ± 0.7 kcal/mol, Ea = 50.0 ± 2.1 kcal/mol  (addition)
→ CCCSCC/C=C/OC: reaction energy -18.0 ± 0.7 kcal/mol, Ea = 68.2 ± 0.7 kcal/mol  (addition)


# CC(C)N(C)CON
→ CC(C)N(C)C=O.N: reaction energy -51.7 ± 0.6 kcal/mol, Ea = 60.6 ± 2.1 kcal/mol  (loss of ammonia)
→ C=CC.CNCON: reaction energy 17.8 ± 0.6 kcal/mol, Ea = 71.6 ± 0.6 kcal/mol  (loss of propene)